Computed activation energies (electronic energies, gas phase; closed-shell steps only; ±0.02 eV)

product, barrier (eV)

C#CCN=C=O
C=C=COC#N	2.10  ([3,3] sigmatropic shift)
O=C1C=CC=N1	3.14
C=C=CN=C=O	3.33  ([1,3] shift of a group)
C#CC(=O)N=C	3.47  ([1,3] shift of a group)
C#C/C=N/C=O	3.61  ([1,3] hydrogen shift)

* * *

C[Si](C)(C)CN=C=O
C[Si](C)(C)N1CC1=O	2.41
C[Si](C)(C)OC1=NC1	2.55
CC[Si](C)(C)N=C=O	3.06
C[Si]1(C)CN=C(O)C1	3.36
C[Si](C)(C)/C=N/C=O	3.68  ([1,3] hydrogen shift)
C[Si]1(C)CNC(=O)C1	3.95
C[Si](C)(C)C1N=C1O	4.12

* * *

CP(C)CN=C=O
C=NC(=O)P(C)C	1.85  ([1,3] shift of a group)
C=NC=O.C=PC	2.70
CCP(C)N=C=O	3.29
CP1CN=C(O)C1	3.34
CP(C)/C=N/C=O	3.57  ([1,3] hydrogen shift)

* * *

O=C=NCOc1ccccc1
C=NC(=O)C1C=CC=CC1=O	1.96  ([3,3] sigmatropic shift)
O=C1N=CO[C@@H]2C=CC=C[C@@H]12	3.51
O=C=NC=O.c1ccccc1	4.34